Lowest calculated barriers found (gas phase, electronic energies; products apart; closed-shell steps only)

B[C@@H]1N2N[C@]12Cl
1. ClC1=[NH+]N=C[BH2-]1; energy change -61.0 ± 0.5 kcal/mol   Ea = 8.0 ± 0.4 kcal/mol
2. ClC1=C[BH2-][NH+]=N1; energy change -68.4 ± 0.5 kcal/mol   Ea = 12.1 ± 0.5 kcal/mol
3. B/C=N/C(=N)Cl; energy change -54.1 ± 0.4 kcal/mol   Ea = 20.1 ± 0.4 kcal/mol

* * *

C=COC(=C)SC=O
1. C=C=S.O=CCC=O; energy change +12.4 ± 0.6 kcal/mol   Ea = 39.5 ± 0.6 kcal/mol
2. C=C1OC(CC=O)S1; energy change -1.8 ± 0.6 kcal/mol   Ea = 47.4 ± 0.6 kcal/mol
3. C=C=S.C=COC=O; energy change +12.8 ± 0.6 kcal/mol   Ea = 50.7 ± 0.6 kcal/mol
4. C=C1OCCC(=O)S1; energy change -25.0 ± 0.6 kcal/mol   Ea = 55.5 ± 0.6 kcal/mol
5. C#CSC=O.CC=O; energy change +20.8 ± 0.6 kcal/mol   Ea = 59.8 ± 0.6 kcal/mol  (loss of acetaldehyde)
6. O=CCC[C]SC=O; energy change +29.6 ± 0.6 kcal/mol   Ea = 61.8 ± 0.6 kcal/mol  ([2,3] sigmatropic shift)
7. C=CCC(=O)SC=O; energy change -24.7 ± 0.6 kcal/mol   Ea = 63.1 ± 0.6 kcal/mol  ([1,3] shift of a group)
8. C#COC=C.OC=S; energy change +45.9 ± 0.6 kcal/mol   Ea = 64.0 ± 0.6 kcal/mol
9. C#C.C=C(O)SC=O; energy change +26.8 ± 0.6 kcal/mol   Ea = 83.0 ± 0.6 kcal/mol  (loss of acetylene)

* * *

CCC1(S)CC1=N
1. C=C(N)C(=S)CC; energy change -25.3 ± 0.5 kcal/mol   Ea = 24.2 ± 2.1 kcal/mol
2. CCC(=S)C(C)=N; energy change -26.2 ± 0.5 kcal/mol   Ea = 33.5 ± 2.1 kcal/mol
3. C=C(N)/C(S)=C/C; energy change -21.0 ± 0.5 kcal/mol   Ea = 41.5 ± 2.1 kcal/mol
4. CCC(C)(S)C#N; energy change -36.3 ± 0.5 kcal/mol   Ea = 76.7 ± 0.5 kcal/mol

* * *

C[C@@]12CO[C@]1(F)C2
1. CC1=C(CF)OC1; energy change -6.1 ± 0.5 kcal/mol   Ea = 62.3 ± 2.1 kcal/mol
2. C=C(F)C(C)C=O; energy change -30.9 ± 0.5 kcal/mol   Ea = 71.5 ± 0.5 kcal/mol
3. C=C1COC1(C)F; energy change -18.8 ± 0.5 kcal/mol   Ea = 71.8 ± 2.1 kcal/mol

* * *

CN(P)C(C)(C)C
1. C=C(C)C.CNP; energy change +16.2 ± 0.5 kcal/mol   Ea = 72.9 ± 0.5 kcal/mol
2. C.C=[N+](P)[C-](C)C; energy change +50.7 ± 0.6 kcal/mol   Ea = 84.9 ± 0.5 kcal/mol  (loss of methane)

* * *

C=N/C(N)=C(\Br)CC
1. C=[NH+]/C([NH-])=C(\Br)CC; energy change +29.8 ± 0.6 kcal/mol   Ea = 51.7 ± 0.6 kcal/mol  ([1,3] hydrogen shift)
2. C.C=NC(=N)C(=C)Br; energy change +15.4 ± 0.6 kcal/mol   Ea = 68.9 ± 0.6 kcal/mol  (loss of methane)
3. C/N=C(/N)C1(Br)CC1; energy change +0.7 ± 0.6 kcal/mol   Ea = 69.3 ± 0.6 kcal/mol

* * *

C=C1CCNC(N)=C1Cl
1. C=C1CC[NH2+]C([NH-])=C1Cl; energy change +36.6 ± 0.6 kcal/mol   Ea = 52.7 ± 0.6 kcal/mol  ([1,3] hydrogen shift)
2. C=C1CC[N-]C([NH3+])=C1Cl; energy change +41.1 ± 0.6 kcal/mol   Ea = 55.0 ± 0.6 kcal/mol  ([1,3] hydrogen shift)
3. CC1=C(Cl)C(N)=NCC1; energy change -6.2 ± 0.6 kcal/mol   Ea = 70.8 ± 0.7 kcal/mol  ([1,5] hydrogen shift)
4. C=C1CCN=C(N)C1Cl; energy change -1.1 ± 0.6 kcal/mol   Ea = 77.7 ± 0.6 kcal/mol  ([1,3] hydrogen shift)
5. C=CC(=C)C(Cl)C(=N)N; energy change +13.3 ± 0.6 kcal/mol   Ea = 88.3 ± 0.8 kcal/mol

* * *

C[C@]1(Br)NN[C@@]1(C)F
1. Br.CC1=NNC1(C)F; energy change +13.6 ± 0.6 kcal/mol   Ea = 25.6 ± 0.6 kcal/mol  (loss of hydrogen bromide)
2. CC1=NNC1(C)Br.F; energy change +8.5 ± 0.6 kcal/mol   Ea = 51.2 ± 0.6 kcal/mol  (loss of hydrogen fluoride)
3. C=C(F)C(C)(Br)NN; energy change -0.2 ± 0.6 kcal/mol   Ea = 72.5 ± 0.6 kcal/mol